[1,5] hydrogen shift, calculated (gas phase, electronic energies; closed-shell steps only)

reaction energy, barrier in kJ/mol
O/C=C\C(F)=S → O=C/C=C(/F)S: 33 ± 2, 40 ± 2
CC(=C=O)/C=C(/C)C(C)O → C/C(C=O)=C/C(C)=C(\C)O: -37 ± 2, 103 ± 2
C/C=C(/F)C=C(C)C → C=C(C)/C=C(/F)CC: 6 ± 2, 173 ± 2
O=C1C=C(O)N=NC1 → O=C1C=NN=C(O)C1: -31 ± 2, 177 ± 2
CCC#C/C(C)=N\CC → C/C=N/C(C)=C=CCC: 9 ± 3, 178 ± 3
CC/C(C=C(C)C)=C(/C)OC → C=C(C)/C=C(/CC)C(C)OC: 21 ± 2, 188 ± 2
CCN(C=C=NN)CO → CC[NH+](C=C=N[NH-])CO: 138 ± 3, 207 ± 3
C=C(C)C#CC1=C(C)C1 → C=C(C)C=C=C1CC1=C: -4 ± 2, 226 ± 2
CBC(=N\O)/C(CS)=N/NC → CB/C(NO)=C(C[S-])\N=[NH+]\C: 180 ± 9, 233 ± 9
COC(=O)C#CCN → COC(O)=C=C=CN: 119 ± 2, 265 ± 2
C=C=C1C=C(C)CCC1=O → C=CC1=CC(C)=CCC1=O: -65 ± 2, 291 ± 2
C#CC#CC(O)CO → C=C=C=C=C(O)CO: 14 ± 1, 327 ± 1
C/C=C1\CNC1=N → C=CC1=C([NH-])[NH2+]C1: 151 ± 2, 350 ± 2
CC1=CCC(Cl)SC1=O → CC1=C(O)SC(Cl)C=C1: 56 ± 3, 355 ± 3
C=CC(=O)c1ccns1 → C=C/C(O)=C1/C=C=NS1: 285 ± 9, 591 ± 9